Calculated reaction energies (electronic energies, gas phase; products apart; closed-shell steps only; machine-learned potential, ±0.6 kcal/mol)

**CC1=C(OC#N)C(C)(C)C=C1**
  CC1=CC(C)C(C)=C1OC#N   reaction energy -2.6 kcal/mol  ([1,5] shift of a group)
  CC1=CC=C(C)C1(C)OC#N   reaction energy -4.0 kcal/mol  ([1,5] shift of a group)
  C#N.C=C1C=CC(C)(C)C1=O   reaction energy -4.9 kcal/mol  (loss of hydrogen cyanide)
  C=C1C=CC(C)(C)C12OC2=N   reaction energy 8.8 kcal/mol

---

**C[C@@]1(F)CNC[C@@H]1F**
  CC1=CNCC1F.F   reaction energy 7.2 kcal/mol  (loss of hydrogen fluoride)
  CC1(F)C=CNC1.F   reaction energy 5.7 kcal/mol  (loss of hydrogen fluoride)
  C=C1CNCC1F.F   reaction energy 15.4 kcal/mol  (loss of hydrogen fluoride)
  C[C@@]1(F)CN[C@H](F)C1   reaction energy -11.1 kcal/mol
  C[C@@H]1[C@H](F)NC[C@@H]1F   reaction energy -7.3 kcal/mol
  C=NCC(C)(F)CF   reaction energy 11.2 kcal/mol
  CC1CNCC1(F)F   reaction energy -7.8 kcal/mol